Calculated reactions (gas phase, electronic energies)

C1=C[O:4][CH2:3][P:2]2OC[SiH:1]12 → C(=C/[OH:4])/[SiH:1]1CO[P:2]=[CH:3]1 (rearrangement): broken Si1-P2, C3-O4, C3-H5; formed Si1-C3, O4-H5; Ea = 27.5 ± 0.6 kcal/mol, reaction energy -20.7 ± 0.6 kcal/mol

C1=C[SiH]2C[O:1][P:2]2[CH2:3]O1 → C1=C[SiH](C[OH:1])[P:2]=[CH:3]O1 (rearrangement): broken O1-P2, C3-H4; formed O1-H4; Ea = 54.6 ± 0.6 kcal/mol, reaction energy 3.2 ± 0.6 kcal/mol

C1=C[SiH:1]2CO[P:2]2CO1 → C1=[SiH:1]\CO[P-:2]C/[O+]=C/1 (ring opening): broken Si1-P2; Ea = 57.5 ± 2.1 kcal/mol, reaction energy 52.3 ± 2.1 kcal/mol

C1=C[SiH:1]2CO[P:2]2[CH2:3]O1 → C1=C\[SiH2:1]CO/[P:2]=[CH:3]/O/1 (rearrangement): broken Si1-P2, C3-H4; formed Si1-H4; Ea = 57.9 ± 0.6 kcal/mol, reaction energy 13.8 ± 0.6 kcal/mol

C1=C[O:4][CH2:3][P:2]2[SiH]1C[O:1]2 → C1=C[O:4][P:2]2[SiH]1C[O:1][CH2:3]2 (rearrangement): broken O1-P2, C3-O4; formed O1-C3, P2-O4; Ea = 60.0 ± 0.6 kcal/mol, reaction energy -16.7 ± 0.6 kcal/mol